Calculated relative energies of isomers, kJ/mol (electronic energies, gas phase; best shapes found; ±3 kJ/mol)

isomer,energy
CC/C(C)=C(/C#N)CF,0
CC/C(C)=C(\C#N)CF,1
CCC1=C(CF)C(=N)C1,91
C=C(CC)C(=C=N)CF,105
CCC1=C(CF)[C]NC1,149
CC/C(C)=C1\C(=N)C1F,201